Easiest reactions found, calculated (electronic energies, gas phase; reactants and products apart; closed-shell steps only)

O=CC(/C=C/OC(F)(F)F)c1ccncc1

| product | barrier (kJ/mol) | reaction energy (kJ/mol) |
|---|---|---|
| O/C=C(\C=C\OC(F)(F)F)c1ccncc1 | 279 ± 5 | 3 ± 5 |

COCOCN(C)C

| product | barrier (kJ/mol) | reaction energy (kJ/mol) |
|---|---|---|
| COCO.[CH]N(C)C | 224 ± 2 | 203 ± 2 |
| CN(C)C.COC=O | 246 ± 2 | -30 ± 2 |
| C=O.COCN(C)C | 340 ± 2 | 71 ± 2 |
| [CH2-][NH+](C)COCOC | 350 ± 2 | 266 ± 2 |
| C=[O+][CH2-].CN(C)CO | 359 ± 2 | 298 ± 2 |
| C=NC.COCOC | 360 ± 9 | 84 ± 2 |
| C.C=O.CN(C)C=O | 371 ± 2 | -8 ± 2 |
| C.CN(C)COC=O | 384 ± 9 | -70 ± 2 |
| CN1CCOC1.CO | 397 ± 2 | 27 ± 2 |

CN1OC(C)(C)C1F

| product | barrier (kJ/mol) | reaction energy (kJ/mol) |
|---|---|---|
| C/N=C\F.CC(C)=O | 164 ± 9 | -136 ± 2 |
| C/N=C/F.CC(C)=O | 167 ± 9 | -133 ± 2 |
| CN1OC1C(C)(C)F | 284 ± 2 | 0 ± 2 |
| CN1[OH+]C(C)(C)[C-]1F | 370 ± 2 | 360 ± 2 |

C#N.COCOCC1CO1

| product | barrier (kJ/mol) | reaction energy (kJ/mol) |
|---|---|---|
| COCOCC(C#N)CO | 255 ± 3 | -161 ± 3 |
| COCOCC(O)CC#N | 264 ± 3 | -176 ± 3 |

O=CC(/C=C/[N+](=O)[O-])C1CC1

| product | barrier (kJ/mol) | reaction energy (kJ/mol) |
|---|---|---|
| O=C[C@H](C1CC1)[C@@H]1C=[N+]([O-])O1 | 205 ± 3 | 74 ± 3 |
| C#CC(C=O)C1CC1.O=NO | 252 ± 3 | 125 ± 3 |
| O=CC(C=C=[N+]([O-])O)C1CC1 | 271 ± 3 | 166 ± 3 |
| O=CO/[N+]([O-])=C\C=C/C1CC1 | 275 ± 3 | 23 ± 3 |
| O=C/C(=C\C=[N+](\[O-])O)C1CC1 | 304 ± 3 | 15 ± 3 |

CC1CN(CC(=O)Br)[SiH2]1

| product | barrier (kJ/mol) | reaction energy (kJ/mol) |
|---|---|---|
| C=CC.O=C(Br)CN=[SiH2] | 222 ± 3 | 190 ± 3 |
| C=NCC(=O)Br.CC=[SiH2] | 311 ± 3 | 261 ± 3 |
| CC([SiH3])C/N=C\C(=O)Br | 315 ± 3 | 88 ± 3 |
| CC1CN(/C=C(/O)Br)[SiH2]1 | 317 ± 3 | 93 ± 3 |

COCOCOCCC(=O)O

| product | barrier (kJ/mol) | reaction energy (kJ/mol) |
|---|---|---|
| C=CC(=O)O.COCOCO | 273 ± 2 | 55 ± 2 |
| COC=O.COCCC(=O)O | 314 ± 2 | -27 ± 2 |
| C=O.COCOCCC(=O)O | 339 ± 2 | 68 ± 2 |
| CCOCOCOC.O=C=O | 341 ± 2 | -10 ± 2 |
| COCOCOCC=C=O.O | 343 ± 2 | 171 ± 2 |

COCOCCF.O=CO

| product | barrier (kJ/mol) | reaction energy (kJ/mol) |
|---|---|---|
| COCO.O=COCCF | 270 ± 3 | -2 ± 3 |
| COC(O)OCOCCF | 289 ± 3 | 1 ± 3 |
| COCOC(CF)C(O)O | 322 ± 3 | -3 ± 3 |
| OC(O)COCOCCF | 372 ± 3 | -3 ± 3 |
| COCOCC(F)C(O)O | 379 ± 3 | -8 ± 3 |